Loss of hydrogen sulfide, calculated (gas phase, no zero-point energy; products apart; closed-shell steps only; ±0.6 kcal/mol)

(barrier, reaction energy; kcal/mol)
- C/C(F)=N/C(N)N(O)S → C/C(F)=N/C(N)N=O.S: 55.5, 13.0
- NC1=NCCC1(O)S → NC1=C(O)CC=N1.S: 55.2, 27.1
- CCC1(CCS)[C@H](C)S[C@H]1C → C=CC1(CC)[C@H](C)S[C@H]1C.S: 75.3, 19.6
- C/C(=C\[C@H](C)S)[C@@H](C)O → C=C(/C=C/C)C(C)O.S: 49.5, 18.9
- C/C(=C\[C@H](C)S)[C@@H](C)O → C/C=C/C(C)=C(/C)O.S: 63.3, 13.8
- NC1=NCCC1(O)S → NC1=NCCC1=O.S: 44.8, 7.9
- C=C=C(CN)C(C)S → C#C/C(=C\C)CN.S: 60.8, 18.8
- N#CN1CNC(S)C1=O → N#CN1CN=CC1=O.S: 47.1, 11.4
- C=C(C)/C(=C(\O)S)C(C)C → C=C(C)C(=C=O)C(C)C.S: 53.4, 9.4
- S[C@H]1CO[C@H](Br)N1 → BrC1N=CCO1.S: 48.2, 15.6